Lowest calculated barriers found (gas phase, no zero-point energy; products apart; ±0.7 kcal/mol)

# CC1(C)N=CCC(S)C1=O
- CC1(C)N[C@H]2C[C@H](S2)C1=O: barrier 43.0 kcal/mol; ΔE = 4.8 kcal/mol
- CC1(C)N=CCC(S)=C1O: barrier 68.9 kcal/mol; ΔE = 2.1 kcal/mol
- C.CC1=NC=CC(S)C1=O: barrier 69.0 kcal/mol; ΔE = 17.1 kcal/mol
- CC1(C)N2C=C[C@H](S)[C@]21O: barrier 71.4 kcal/mol; ΔE = 25.7 kcal/mol
- CC(C)(C=O)/N=C\C=C\S: barrier 77.5 kcal/mol; ΔE = 23.6 kcal/mol
- CC1(C)N[C]CC(S)C1=O: barrier 80.7 kcal/mol; ΔE = 35.0 kcal/mol
- C=CN=C(C)C.O=C=CS: barrier 83.0 kcal/mol; ΔE = 45.6 kcal/mol